Calculated reactions (electronic energies, gas phase; closed-shell steps only; from a machine-learned potential, ±1 kcal/mol)

reactant: Nc1cc[c:3](C/C(=[CH:1]\C(=O)O)[OH:2])[cH:4]c1
product: NC1=C[C@H:4]2[C@H:1](C(=O)O)C(=[O:2])C[C@@H:3]2C=C1
bonds: broken O2-H5; formed C1-C4, C3-H5
barrier: 68.7 kcal/mol
reaction energy: 15.2 kcal/mol